Reactions found by calculation (gas phase, no zero-point energy; products apart; closed-shell steps only; machine-learned potential)

reactant: C[N:1](c1ncccc1[CH2:3]C#N)[CH3:2]
product: C/[N:1]=C1\N=CC=C\C1=[CH:3]/C#N.[CH4:2]
bonds: broken N1-C2, C3-H4; formed C2-H4
reaction energy: 128 ± 4 kJ/mol
barrier: 323 ± 9 kJ/mol

reactant: C[N:1](C)c1ncccc1[CH2:2][C:3]#[N:4]
product: C[N+:1]1(C)c2ncccc2[CH:2]=[CH:3][N-:4]1
bonds: broken C2-H5; formed N1-N4, C3-H5
reaction energy: 156 ± 4 kJ/mol
barrier: 325 ± 4 kJ/mol